Calculated barriers for different R in [R]CC(=O)SCC(=O)OC ([1,3] hydrogen shift) (gas phase, electronic energies; closed-shell steps only; lowest routes found; from a machine-learned potential, ±0.8 kcal/mol)

R = trifluoromethoxy: COC(=O)CSC(=O)COC(F)(F)F → COC(=O)CS/C(O)=C\OC(F)(F)F

barrier, reaction energy (kcal/mol)
- propynyl  66  17
- trifluoromethoxy  70  20
- H  71  17
- carboxymethyl  72  18
- 2-hydroxyethyl  73  18